Calculated relative energies of isomers, kcal/mol (gas phase, electronic energies; best shapes found; machine-learned potential, ±0.3 kcal/mol)

isomer,energy
CC1C(=O)CCC1=O,0.0
C/C=C1\CCC(=O)O1,1.7
CC#CCCC(=O)O,20.4
CCC(=O)CC=C=O,21.4
CC=C=CCC(=O)O,23.5
C/C=C1\CC=C(O)O1,25.5